[R]C=CC#N with hydrogen cyanide ([4+2] cycloaddition): computed barriers for 10 substituents R (gas phase, no zero-point energy; relative to separate molecules; lowest routes found; from a machine-learned potential)

R = methyl: C#N.C/C=C\C#N → CC1C=C=NC=N1

barrier, kcal/mol
C#N.CS(=O)(=O)/C=C\C#N → CS(=O)(=O)C1C=C=NC=N1: 44.0 ± 0.7
C#N.C=CC#N → C1=CCN=CN=1: 45.4 ± 0.4
C#N.COC/C=C\C#N → COCC1C=C=NC=N1: 45.8 ± 0.6
C#N.C/C=C\C#N → CC1C=C=NC=N1: 46.6 ± 0.5
C#N.CC/C=C\C#N → CCC1C=C=NC=N1: 46.7 ± 0.6
C#N.N#C/C=C\C1CCC1 → C1=CC(C2CCC2)N=CN=1: 46.8 ± 0.7
C#N.COC(=O)/C=C\C#N → COC(=O)C1C=C=NC=N1: 48.2 ± 0.7
C#N.N#C/C=C\c1ccncc1 → C1=CC(c2ccncc2)N=CN=1: 48.6 ± 0.8
C#N.C=C(C)/C=C\C#N → C=C(C)C1C=C=NC=N1: 51.4 ± 0.6
C#N.CC(=O)N/C=C\C#N → CC(=O)NC1C=C=NC=N1: 52.3 ± 0.7